Computed reactions, easiest found (gas phase, no zero-point energy; relative to the pair in contact; products in contact)

Reactions of C=[O+]C.FCc1ccccc1

| product | reaction energy (kcal/mol) | barrier (kcal/mol) |
|---|---|---|
| COCF.[CH2+]c1ccccc1 | 0.8 ± 0.8 | 7.4 ± 0.8 |
| C[O+]1C[C@H]2C=C[C@@H]1C=C2CF | 13.5 ± 0.9 | 16.0 ± 0.8 |
| C=[O+]CC1C=CC=C(CF)C1 | 12.7 ± 0.8 | 24.2 ± 0.8 |
| FC[C+]1C=C[C@H]2COC[C@@H]1C2 | -1.8 ± 0.8 | 30.4 ± 0.9 |
| C=O.CF.[CH2+]c1ccccc1 | 12.8 ± 0.8 | 55.0 ± 0.8 |

---

Reactions of C=[O+]C.FC(F)(F)Oc1ccccc1

| product | reaction energy (kcal/mol) | barrier (kcal/mol) |
|---|---|---|
| COCC1C=CC=C/C1=[O+]/C(F)(F)F | 1.6 ± 1.0 | 2.6 ± 1.0 |
| COCF.FC(F)=[O+]c1ccccc1 | 14.0 ± 1.0 | 19.7 ± 1.0 |
| C=O.CF.FC(F)=[O+]c1ccccc1 | 25.1 ± 1.0 | 59.5 ± 1.0 |
| C=[O+]CC1C=CCC=C1OC(F)(F)F | 13.2 ± 1.0 | 79.0 ± 1.2 |

---

Reactions of C=[O+]C.N#Cc1ccccc1

| product | reaction energy (kcal/mol) | barrier (kcal/mol) |
|---|---|---|
| C[O+]1C[C@@]2(C#N)C=C[C@@H]1C=C2 | 19.2 ± 0.9 | 21.8 ± 0.8 |
| C=[O+]CC1(C#N)C=CC=CC1 | 17.8 ± 0.8 | 33.2 ± 0.8 |

---

Reactions of C=[O+]C.COC(=O)c1ccccc1

| product | reaction energy (kcal/mol) | barrier (kcal/mol) |
|---|---|---|
| C=O.CO/C(=[O+]\C)c1ccccc1 | -8.9 ± 0.5 | 17.1 ± 0.5 |
| C=[O+]CC1C=CC=C(C(=O)OC)C1 | 23.1 ± 0.5 | 28.2 ± 0.5 |
| C=[O+]CC1C=CC(C(=O)OC)=CC1 | 22.7 ± 0.5 | 30.6 ± 0.6 |
| C=O.C[O+](C)C(=O)c1ccccc1 | 8.1 ± 0.5 | 56.5 ± 0.5 |
| COC(=O)[C@]12C=CC=C([OH+]C)[C@H]1C2 | 27.0 ± 0.6 | 87.0 ± 2.1 |

---

Reactions of C=[O+]C.CC(=O)c1ccccc1

| product | reaction energy (kcal/mol) | barrier (kcal/mol) |
|---|---|---|
| CC(=O)C1=C[C@H]2C=C[C@@H]1C[O+]2C | 15.3 ± 0.6 | 18.1 ± 0.5 |
| C=[O+]CC1C=CC=C(C(C)=O)C1 | 21.1 ± 0.5 | 24.5 ± 0.5 |
| C=[O+]CC1C=CC(C(C)=O)=CC1 | 23.7 ± 0.5 | 31.5 ± 0.5 |
| C=[O+]C[C@H]1C=CC=C[C@@H]1C(C)=O | 21.1 ± 0.5 | 34.4 ± 0.5 |
| C/[O+]=C\C1C=CCC(C(C)=O)=C1 | 13.2 ± 0.5 | 42.1 ± 0.5 |

---

Reactions of C=[O+]C.FC(F)(F)c1ccccc1

| product | reaction energy (kcal/mol) | barrier (kcal/mol) |
|---|---|---|
| COCF.F[C+](F)c1ccccc1 | 5.0 ± 0.9 | 14.5 ± 0.9 |
| C=[O+]CC1C=CC=C(C(F)(F)F)C1 | 14.9 ± 0.9 | 25.6 ± 0.9 |
| C=[O+]CC1C=CC(C(F)(F)F)=CC1 | 12.0 ± 1.0 | 30.2 ± 0.9 |
| C=O.CF.F[C+](F)c1ccccc1 | 18.2 ± 0.9 | 56.1 ± 0.9 |